Calculated reaction energies (gas phase, electronic energies; products apart; from a machine-learned potential, ±0.03 eV)

CC1CN(C)CN=C1N

| product | reaction energy (eV) | kind |
|---|---|---|
| CC1CN(C)CNC1=N | +0.12 | [1,3] hydrogen shift |
| C=N[C@@H](N)[C@H](C)/C=N/C | +1.01 |  |
| CC1=C(N)NCN(C)C1 | +0.36 |  |
| CCCN(C)CN=C=N | +0.91 |  |

---

CC1(O)CCC(=S)NC1

| product | reaction energy (eV) | kind |
|---|---|---|
| CC1(O)CCC(S)=NC1 | +0.39 | [1,3] hydrogen shift |
| C[C@@]12CC[C@@]([S-])([NH2+]C1)O2 | +1.21 |  |
| C[C@@]12CC[C@@](S)(NC1)O2 | +0.59 |  |
| CC1=CNC(=S)CC1.O | +0.39 | loss of water |
| CC1=CCC(=S)NC1.O | +0.54 | loss of water |
| CC(O)(C=N)CCC=S | +1.28 |  |
| CC1(O)CC=C([S-])[NH2+]C1 | +1.31 | hydrogen shift |
| CCC(=S)NCC(C)=O | +0.13 |  |
| C.O=C1CCC(=S)NC1 | +0.46 | loss of methane |
| C=NC(=S)CCC(C)O | +1.24 |  |

---

CC/C(=C/P)C(N=O)P(C)C

| product | reaction energy (eV) | kind |
|---|---|---|
| C=PC.CCC(=C/P)/C=N/O | +0.59 |  |
| CCC(=C/P)/C(=[NH+]\[O-])P(C)C | -0.38 | [1,2] hydrogen shift |
| CC/C(C=P)=C\N=O.CPC | +0.93 |  |